Calculated reactions, lowest barriers found (gas phase, electronic energies; relative to the pair in contact; products in contact; machine-learned potential, ±0.6 kcal/mol)

CS.O=CC=[N+]([O-])[O-]

| product | reaction energy (kcal/mol) | barrier (kcal/mol) |
|---|---|---|
| CSO.O=C/C=N/[O-] | -12 | 45 |